Loss of hydrogen fluoride: 10 computed examples (gas phase, no zero-point energy; closed-shell steps only; from a machine-learned potential, ±3 kJ/mol)

(barrier; kJ/mol)
NC1(F)CSBC(=O)C1 | F.N=C1CSBC(=O)C1 | 184
NC1(F)CSBC(=O)C1 | F.NC1=CC(=O)BSC1 | 185
FC1(P)C=CC1 | F.P=C1C=CC1 | 215
C=CCC(C)(F)C(C)C | C=C/C=C(\C)C(C)C.F | 239
CC(=S)[C@@H](C=O)[C@@H](C)F | C=CC(C=O)C(C)=S.F | 255
CC1NC(F)=C=CO1 | CC1N=C=C=CO1.F | 256
C=COCC(C)(C)F | C=COC=C(C)C.F | 257
CCC(O)(Cl)P(F)NC | CCC(O)(Cl)/P=N/C.F | 277
FC(F)C(Cl)Cl | F.FC=C(Cl)Cl | 313
F/C(=C/Br)N(Cl)Cl | ClN(Cl)C#CBr.F | 315